Loss of ethane, calculated (gas phase, electronic energies; closed-shell steps only; ±0.6 kcal/mol)

barrier in kcal/mol
CCC(N)(O)CCNN>>CC.NNCCC(N)=O  81.3
CCC1CN=CCN1>>C1=NCC=NC1.CC  104.3
C=C([C@@H](C)N)[C@@](C)(O)CC>>C=C(C(C)=O)C(C)N.CC  89.1
C=C=C=CCC(O)CC>>C=C=C=CCC=O.CC  90.5
CC[C@@H](O)O[C@@H](C)[SiH2]C>>CC.C[SiH2]C(C)OC=O  83.5
CCC(N)(O)CCNN>>CC.N=C(O)CCNN  101.7
CC[SiH](C)CO>>CC.C[SiH]1CO1  67.8
CCC(C)/N=C(\O)N(C)N>>C/C=N/C(=O)N(C)N.CC  54.0
CCC1(OC)C=NCN1>>CC.COC1=NCN=C1  101.5
CCC/C(S)=C(/O)S>>C=C(S)C(O)=S.CC  61.8
CC[C@@](C)(O)[C@@H](S)CN>>CC.CC(=O)C(S)CN  91.1